Calculated barriers (electronic energies, gas phase; relative to separate molecules; closed-shell steps only)

product, barrier (kcal/mol)

CN(CC1CC1)C(=O)CCCl
C=CC(=O)N(C)CC1CC1.Cl	61 ± 1  (loss of hydrogen chloride)
C=CCCN(C)C(=O)CCCl	70 ± 2
CC/C=C/N(C)C(=O)CCCl	78 ± 2
C/C=C/CN(C)C(=O)CCCl	97 ± 1
C/N=C\C1CC1.O[C]CCCl	106 ± 1
CN1C[C@@H]2C[C@@H]2O[C@@H]1CCCl	118 ± 2

BC.N#CCCS(=O)(=O)Cl
CBO[SH](=O)(Cl)CCC#N	23 ± 1  (addition)
CBO.N#CCCS(=O)Cl	54 ± 1
C[BH2-][O+]=S(O)(Cl)=CCC#N	64 ± 1  (addition)

C=[N+]=N[BH2-]C
C=NNBC	8 ± 1  ([1,2] hydrogen shift)
C=N[NH+]1[BH2-]C1	41 ± 1
BN(C)N=C	51 ± 2  ([1,2] shift of a group)